Substituent effects on [R]COC with nitrone (addition), calculated (electronic energies, gas phase; relative to separate molecules; lowest routes found; from a machine-learned potential)

R = 4-cyanophenyl: C=[N+](C)[O-].COCc1ccc(C#N)cc1 → CN(O)CCOCc1ccc(C#N)cc1

| R | barrier (kJ/mol) | reaction energy (kJ/mol) |
|---|---|---|
| 4-cyanophenyl | 190 ± 4 | -93 ± 4 |
| chloro | 191 ± 2 | -91 ± 2 |
| H | 191 ± 2 | -94 ± 2 |
| formyl | 192 ± 3 | -90 ± 3 |
| cyclopropyl | 193 ± 3 | -87 ± 3 |
| ethynyl | 198 ± 3 | -92 ± 3 |
| fluoromethyl | 198 ± 3 | -91 ± 3 |